Computed barriers for different R in [R]C#C with ozone ([3+2] cycloaddition) (gas phase, no zero-point energy; relative to separate molecules; lowest routes found)

R = hydroxymethyl: C#CCO.O=[O+][O-] → OCC1=COOO1

barrier, kcal/mol
C#CCO.O=[O+][O-] → OCC1=COOO1: 5.8 ± 0.3
C#CC(=O)O.O=[O+][O-] → O=C(O)C1=COOO1: 8.7 ± 0.3
C#CBr.O=[O+][O-] → BrC1=COOO1: 9.7 ± 0.4
C#CC(=O)OC.O=[O+][O-] → COC(=O)C1=COOO1: 8.5 ± 0.4
C#Cc1ccc(F)cc1.O=[O+][O-] → Fc1ccc(C2=COOO2)cc1: 8.3 ± 0.8
C#Cc1ccc(C(F)(F)F)cc1.O=[O+][O-] → FC(F)(F)c1ccc(C2=COOO2)cc1: 8.5 ± 1.1
C#C.O=[O+][O-] → C1=COOO1: 8.4 ± 0.2
C#CC=O.O=[O+][O-] → O=CC1=COOO1: 8.0 ± 0.3
C#CC1CC1.O=[O+][O-] → C1=C(C2CC2)OOO1: 7.3 ± 0.3
C#CC=C.O=[O+][O-] → C=CC1=COOO1: 8.0 ± 0.8
C#Cc1ccc(C)cc1.O=[O+][O-] → Cc1ccc(C2=COOO2)cc1: 8.1 ± 0.5
C#Cc1ccccc1.O=[O+][O-] → C1=C(c2ccccc2)OOO1: 8.2 ± 0.5
C#CCC#N.O=[O+][O-] → N#CCC1=COOO1: 7.9 ± 0.6
C#CC(C)(C)C.O=[O+][O-] → CC(C)(C)C1=COOO1: 7.0 ± 0.5